Easiest computed reactions found for CC(=O)NC=N, by partner (gas phase, no zero-point energy; reactants and products apart; ±0.6 kcal/mol)

| partner | products | barrier (kcal/mol) | reaction energy (kcal/mol) |
|---|---|---|---|
| hydrogen fluoride | CC(=O)NC(N)F | 25 | -9 |
| phosphaethene | CPN/C=N\C(C)=O | 31 | -30 |
| aniline | CC(=O)N[C@H](N)[C@H]1C=CC=CC1=N | 36 | 10 |
| methanethiol | CSC(C)(O)NC=N | 44 | 0 |
| phosphine | CC(=O)NC(N)P | 46 | -11 |
| ethanol | CCOC(C)=O.N=CN | 48 | -3 |